[1,3] hydrogen shift: 6 computed examples (gas phase, electronic energies; closed-shell steps only; from a machine-learned potential)

(reaction energy, barrier; kJ/mol)
CC(=O)/C=C(/[O-])Cc1ccc(N)cc1>>C=C([O-])CC(=O)Cc1ccc(N)cc1  +79 ± 4  295 ± 4
O=C/C=C1\CS1>>OC=C=C1CS1  +108 ± 2  291 ± 2
CC(=O)C(C)(F)CCN>>C=C(O)C(C)(F)CCN  +58 ± 3  311 ± 3
CCCC1(C(=O)S)CN1>>CCCC1(C(O)=S)CN1  +11 ± 3  142 ± 3
CNCC(C)(C)C#CO>>CNCC(C)(C)C=C=O  -125 ± 3  87 ± 3
C=CNCC(C)(C)CC=S>>[CH-]=C[NH2+]CC(C)(C)CC=S  +285 ± 3  316 ± 3